Isomers by computed energy, kJ/mol (gas phase, no zero-point energy; best shapes found; machine-learned potential)

| isomer | energy |
|---|---|
| C/C=N/S | 0 |
| C/C=[NH+]/[S-] | 25 ± 1 |
| CC1NS1 | 29 ± 1 |

---

| isomer | energy |
|---|---|
| C=C1C=N[C@@H](C)[C@@H]1ON | 0 |
| C=C/N=C/C(C)=C\ON | 57 ± 3 |
| C[C@@H]1NOC=C2C[C@@H]2N1 | 148 ± 3 |
| C/C=N/C1C/C1=C/ON | 156 ± 3 |

---

| isomer | energy |
|---|---|
| CCP(C(N)=S)C1=CC1 | 0 |
| CCP1C2=C[C@@H]2S[C@H]1N | 46 ± 3 |
| CCP(C(=N)S)C1=CC1 | 59 ± 3 |

---

| isomer | energy |
|---|---|
| CC1=C2C(NCC1)OCP2C | 0 |
| C=N[C@@H]1OCP(C)[C@H]1C(=C)C | 81 ± 3 |
| C=C1CCNC(OC)/C1=P\C | 93 ± 3 |